Easiest reactions found, calculated (electronic energies, gas phase; reactants and products apart; closed-shell steps only)

# COC(S)(/C=C\Cl)N(C)N
* COC([S-])(/C=C\Cl)[NH+](C)N, energy change 4.2 ± 0.7 kcal/mol   Ea = 25.8 ± 0.7 kcal/mol  ([1,3] hydrogen shift)
* CNN.COC(=S)/C=C\Cl, energy change 3.3 ± 0.7 kcal/mol   Ea = 31.7 ± 0.7 kcal/mol
* CN(N)C(=S)/C=C\Cl.CO, energy change -5.7 ± 0.7 kcal/mol   Ea = 33.3 ± 0.7 kcal/mol  (loss of methanol)
* CO[C@]1(N(C)N)S[C@H]1CCl, energy change -10.1 ± 0.7 kcal/mol   Ea = 59.3 ± 0.7 kcal/mol

---

# CC1C=CCO[SiH2]1
* C=C/C=C/C.O=[SiH2], energy change 46.4 ± 0.5 kcal/mol   Ea = 43.4 ± 0.5 kcal/mol  (retro-[4+2] cycloaddition)
* C=C/C=C(/C)[SiH2]O, energy change 3.0 ± 0.5 kcal/mol   Ea = 73.0 ± 0.5 kcal/mol
* C.C1=CO[SiH2]C=C1, energy change 9.4 ± 0.5 kcal/mol   Ea = 76.2 ± 0.5 kcal/mol  (loss of methane)
* C/C=C\C=C/O[SiH3], energy change 19.3 ± 0.5 kcal/mol   Ea = 82.4 ± 0.5 kcal/mol

---

# C[C@H]1CC[C@@H]1CC=O
* C=CO.CC1=CCC1, energy change 34.7 ± 0.3 kcal/mol   Ea = 64.4 ± 0.3 kcal/mol
* C/C=C/CC=O.C=C, energy change 23.1 ± 0.4 kcal/mol   Ea = 68.6 ± 2.0 kcal/mol  (retro-[2+2] cycloaddition)
* C[C@H]1CC[C@@H]1/C=C/O, energy change 7.6 ± 0.3 kcal/mol   Ea = 70.3 ± 0.3 kcal/mol  ([1,3] hydrogen shift)
* C=CC.C=CCC=O, energy change 23.1 ± 0.3 kcal/mol   Ea = 71.3 ± 2.0 kcal/mol  (retro-[2+2] cycloaddition)

---

# C=C(C)C(O)CON
* CC1(C)NOCC1O, energy change -15.8 ± 0.6 kcal/mol   Ea = 56.3 ± 0.6 kcal/mol
* CC1(C)OC1CON, energy change 8.4 ± 0.6 kcal/mol   Ea = 69.3 ± 0.6 kcal/mol
* C=C(C)/C=C/ON.O, energy change 7.3 ± 0.6 kcal/mol   Ea = 72.5 ± 0.6 kcal/mol  (loss of water)
* C=C(C)C(O)C=O.N, energy change -33.8 ± 0.6 kcal/mol   Ea = 73.5 ± 0.6 kcal/mol  (loss of ammonia)

---

# C=C1C(=O)C1C.CC(O)(O)CCl
* C=C1[C@H](C)[C@]1(O)O[C@](C)(O)CCl, energy change -16.5 ± 0.8 kcal/mol   Ea = 36.8 ± 0.9 kcal/mol  (addition)

---

# CC(=O)C(N)CPN
* C[C@H]1OP(N)C[C@@H]1N, energy change -24.9 ± 0.6 kcal/mol   Ea = 54.9 ± 0.6 kcal/mol
* C[C@]1(O)N[C@H]1CPN, energy change 19.8 ± 0.6 kcal/mol   Ea = 61.0 ± 0.6 kcal/mol
* C/C(O)=C(\N)CPN, energy change 8.1 ± 0.6 kcal/mol   Ea = 70.0 ± 0.6 kcal/mol  ([1,3] hydrogen shift)
* C=C(O)C(N)CPN, energy change 10.2 ± 0.6 kcal/mol   Ea = 70.2 ± 0.6 kcal/mol  ([1,3] hydrogen shift)
* C.NC1CP(N)C1=O, energy change 14.0 ± 0.6 kcal/mol   Ea = 78.3 ± 0.6 kcal/mol  (loss of methane)
* CC=O.N=CCPN, energy change 21.9 ± 0.6 kcal/mol   Ea = 94.7 ± 0.6 kcal/mol  (loss of acetaldehyde)
* CC(=O)C=N.CPN, energy change 18.7 ± 0.6 kcal/mol   Ea = 107.7 ± 0.6 kcal/mol